Lowest calculated barriers found (gas phase, no zero-point energy; products apart; ±3 kJ/mol)

reactant: C=NC(C)=C=C(N)/C=C/N
product: CC1=NC/C1=C(N)/C=C/N
barrier: 122 kJ/mol
reaction energy: -69 kJ/mol

reactant: C=NC(C)=C=C(N)/C=C/N
product: CC1=NC[C@@H](N)[C@@H]2C(N)=C12
barrier: 170 kJ/mol
reaction energy: 20 kJ/mol

reactant: C=NC(C)=C=C(N)/C=C/N
product: C#N.CC#CC(N)/C=C/N
barrier: 202 kJ/mol
reaction energy: 49 kJ/mol